Loss of acetaldehyde, calculated (electronic energies, gas phase; products apart; closed-shell steps only; machine-learned potential)

(barrier, reaction energy; kcal/mol)
CC(O)OC#COC1=COC1 → CC=O.OC#COC1=COC1: 42.1 ± 0.4, +14.3 ± 0.5
C[C@H](O)[C@H](O)C=O → CC=O.O/C=C/O: 42.4 ± 0.3, +29.5 ± 0.3
CCOCC=C=C(C)S → C=C/C=C(\C)S.CC=O: 43.3 ± 0.6, -11.3 ± 0.6
CC(O)C/C(O)=C\N → C=C(O)CN.CC=O: 43.8 ± 0.6, +13.6 ± 0.6
CC(O)/N=C(/NO)ON → CC=O.N=C(NO)ON: 49.6 ± 0.6, +9.7 ± 0.6
CCC(=O)OC(C)F → CC=O.CCC(=O)F: 51.5 ± 0.6, +16.4 ± 0.6
CCOC(=C=O)OCC → CC=O.CCOC#CO: 63.0 ± 0.4, +31.6 ± 0.4
CP[C@]1(C(C)=O)C[C@H]1F → C/P=C1/CC1F.CC=O: 71.1 ± 0.6, +38.6 ± 0.6
CC(O)C/C(O)=C\N → C/C(O)=C\N.CC=O: 90.7 ± 0.6, +15.2 ± 0.6
C=C(COCO)C(C)O → C=CCOCO.CC=O: 91.8 ± 0.4, +15.9 ± 0.4
C[C@H](O)[C@]1(N)[C@H](C)CO[C@H]1F → CC=O.C[C@@H]1CO[C@@H](F)[C@H]1N: 93.9 ± 0.8, +13.9 ± 0.8
CC(=O)[C@H](O)[C@H](O)C=O → CC=O.O=CC(O)C=O: 104.5 ± 0.4, +24.5 ± 0.4